Calculated reactions, lowest barriers found (gas phase, no zero-point energy; machine-learned potential, ±3 kJ/mol)

# CC(C)(C)[O+]1CC1C(N)=O
  CC(C)(C)OC1COC1=[NH2+]   barrier 98 kJ/mol; ΔE -54 kJ/mol
  CC(C)C[O+]1CC1C(N)=O   barrier 141 kJ/mol; ΔE 33 kJ/mol
  CC(C)(C)/[O+]=C/CC(N)=O   barrier 148 kJ/mol; ΔE -123 kJ/mol
  CC(C)(C)[O+]1C/C1=C(/N)O   barrier 227 kJ/mol; ΔE 115 kJ/mol